Computed reactant, transition state and product (electronic energies, gas phase; from a machine-learned potential, ±0.6 kcal/mol)

C=C[C@@H](C)[C@@](N)(S)CC → C=C[C@@H](C)[C@@]([NH3+])([S-])CC ([1,3] hydrogen shift)

Reactant (Å):
C -0.6 2.2 -2.2
C -0.3 2.0 -1.0
C -0.7 0.9 -0.1
C -1.9 0.1 -0.6
C 0.5 -0.0 0.3
N 1.2 -0.6 -0.8
S 1.6 1.0 1.2
C -0.0 -1.2 1.2
C 1.1 -2.0 1.8
H -1.3 1.5 -2.8
H -0.2 3.0 -2.8
H 0.4 2.7 -0.5
H -1.1 1.4 0.9
H -1.6 -0.5 -1.5
H -2.3 -0.6 0.1
H -2.7 0.8 -1.0
H 1.4 0.1 -1.5
H 0.5 -1.2 -1.3
H 2.6 0.1 1.2
H -0.7 -1.8 0.6
H -0.7 -0.8 2.0
H 1.6 -1.5 2.6
H 1.7 -2.4 1.1
H 0.6 -2.9 2.3

Transition state (Å), 29 kcal/mol above it:
C -0.4 2.2 -2.2
C -0.2 2.0 -0.9
C -0.8 0.9 -0.0
C -1.9 0.2 -0.7
C 0.4 0.0 0.5
N 1.3 -0.5 -0.6
S 1.7 1.0 1.4
C -0.1 -1.2 1.3
C 0.9 -2.1 1.9
H -1.1 1.5 -2.8
H 0.1 3.0 -2.7
H 0.5 2.7 -0.4
H -1.2 1.4 0.9
H -1.5 -0.5 -1.6
H -2.4 -0.5 -0.0
H -2.6 0.8 -1.2
H 1.1 0.1 -1.5
H 1.2 -1.4 -0.9
H 2.2 0.1 0.1
H -0.8 -1.8 0.6
H -0.8 -0.8 2.1
H 1.5 -1.6 2.6
H 1.6 -2.5 1.1
H 0.4 -2.9 2.4

Product (Å), at 18 kcal/mol:
C -0.4 2.1 -2.2
C -0.3 2.0 -0.9
C -0.8 0.9 -0.0
C -1.8 0.1 -0.7
C 0.4 0.1 0.6
N 1.2 -0.4 -0.7
S 1.6 1.1 1.5
C -0.1 -1.1 1.3
C 1.0 -2.0 1.9
H -1.0 1.4 -2.8
H 0.0 3.0 -2.7
H 0.3 2.8 -0.4
H -1.2 1.4 0.9
H -1.4 -0.5 -1.6
H -2.3 -0.6 -0.1
H -2.6 0.7 -1.2
H 1.4 0.4 -1.3
H 0.7 -1.2 -1.2
H 2.1 -0.7 -0.3
H -0.7 -1.8 0.7
H -0.7 -0.8 2.1
H 1.6 -1.4 2.6
H 1.7 -2.4 1.2
H 0.6 -2.8 2.5

Changing bonds at start, saddle and product (Å; atoms numbered as listed): S7–H19 1.34, 1.67, 2.57; N6–H19 2.64, 1.28, 1.02


C=C(C)/C(=N\NC)SC → C/N=N/C(SC)=C(C)C ([1,5] hydrogen shift)

Reactant (Å):
C 0.6 -1.0 2.1
C 1.0 -0.1 1.2
C 2.1 0.9 1.6
C 0.5 -0.1 -0.2
N -0.7 -0.3 -0.6
N -1.7 -0.5 0.3
C -3.0 0.1 -0.2
S 1.8 0.1 -1.4
C 0.8 0.0 -2.9
H -0.2 -1.8 1.9
H 0.9 -1.0 3.1
H 2.3 0.8 2.6
H 3.0 0.7 1.0
H 1.7 1.9 1.3
H -1.5 -0.1 1.2
H -2.9 1.2 -0.4
H -3.8 -0.1 0.5
H -3.2 -0.4 -1.1
H 0.1 0.8 -2.9
H 0.3 -1.0 -3.0
H 1.5 0.1 -3.7

Transition state (Å), 30 kcal/mol above it:
C 0.1 -0.8 2.0
C 1.0 -0.2 1.1
C 2.2 0.6 1.5
C 0.6 -0.2 -0.3
N -0.7 -0.2 -0.6
N -1.6 -0.7 0.2
C -2.9 -0.2 -0.1
S 1.8 0.3 -1.5
C 0.7 0.5 -2.9
H -0.1 -1.8 1.9
H 0.3 -0.5 3.1
H 2.2 0.7 2.6
H 3.1 0.2 1.1
H 2.2 1.6 1.1
H -1.0 -0.5 1.4
H -2.9 0.8 -0.5
H -3.5 -0.2 0.8
H -3.4 -0.8 -0.8
H -0.0 1.2 -2.8
H 0.2 -0.5 -3.1
H 1.4 0.7 -3.8

Product (Å), at 3 kcal/mol:
C -0.0 0.0 2.3
C 0.9 0.1 1.1
C 2.3 -0.1 1.4
C 0.5 0.5 -0.1
N -0.9 0.7 -0.4
N -1.6 -0.3 -0.3
C -3.0 -0.0 -0.6
S 1.5 0.9 -1.5
C 0.8 -0.2 -2.7
H -0.1 -1.0 2.6
H 0.4 0.5 3.1
H 2.5 -1.0 2.0
H 3.0 -0.1 0.5
H 2.7 0.8 2.1
H -1.0 0.4 2.1
H -3.2 1.0 -0.9
H -3.6 -0.3 0.3
H -3.3 -0.7 -1.4
H -0.2 0.1 -3.0
H 0.8 -1.2 -2.4
H 1.4 -0.1 -3.6

Changing bonds at start, saddle and product (Å; atoms numbered as listed): N6–H15 1.02, 1.36, 2.57; C1–H15 2.40, 1.32, 1.09


B/C=C1/BN(C)CC1=C → B=CC1=C(C)CN(C)B1 ([1,5] hydrogen shift)

Reactant (Å):
B 1.5 -2.7 1.4
C 0.4 -2.2 0.4
C -0.1 -1.0 0.1
B -1.0 -0.5 -1.0
N -0.8 0.9 -1.1
C -1.3 1.8 -2.1
C 0.1 1.4 -0.1
C 0.4 0.2 0.8
C 0.7 0.4 2.1
H 2.4 -1.9 1.6
H 1.6 -3.8 1.8
H -0.1 -3.0 -0.2
H -1.6 -1.1 -1.8
H -1.9 2.6 -1.6
H -2.0 1.3 -2.8
H -0.5 2.3 -2.6
H 1.0 1.8 -0.5
H -0.4 2.3 0.5
H 1.0 1.3 2.5
H 0.8 -0.5 2.8

Transition state (Å), 15 kcal/mol above it:
B 1.3 -2.2 1.6
C 0.3 -2.3 0.5
C -0.2 -1.1 0.0
B -1.0 -0.5 -1.2
N -0.8 0.9 -1.2
C -1.3 1.9 -2.1
C 0.0 1.3 -0.0
C 0.3 0.1 0.7
C 1.1 -0.2 1.8
H 2.0 -1.2 1.4
H 1.6 -2.8 2.5
H -0.1 -3.2 0.1
H -1.6 -1.0 -2.1
H -1.9 2.6 -1.6
H -1.9 1.4 -2.9
H -0.5 2.4 -2.5
H 0.9 1.8 -0.4
H -0.5 2.1 0.5
H 1.7 0.5 2.3
H 0.5 -0.8 2.6

Product (Å), at 10 kcal/mol:
B 1.0 -2.8 1.6
C 0.2 -2.4 0.5
C -0.1 -1.1 0.0
B -0.9 -0.5 -1.2
N -0.8 0.9 -1.2
C -1.4 1.8 -2.1
C 0.0 1.3 -0.1
C 0.4 0.0 0.6
C 1.3 -0.0 1.8
H 2.1 -0.7 1.7
H 1.5 -3.2 2.5
H -0.2 -3.2 -0.1
H -1.5 -1.1 -2.0
H -2.0 2.5 -1.5
H -1.9 1.3 -2.8
H -0.6 2.4 -2.5
H 0.9 1.9 -0.4
H -0.6 2.0 0.6
H 1.7 0.9 2.1
H 0.7 -0.4 2.7

Bond lengths, start to saddle to product (Å; atoms in order): B1–H10 1.19, 1.29, 2.39; C9–H10 2.82, 1.45, 1.10